Computed reactions, easiest found (gas phase, no zero-point energy; products apart; closed-shell steps only; ±0.7 kcal/mol)

From C[C@@H]1OC[C@@]12NC(=O)[C@H]2O

| product | barrier (kcal/mol) | reaction energy (kcal/mol) |
|---|---|---|
| CC1OC/C1=C/O.N=C=O | 56 | +9 |
| C=C[C@@]1(CO)NC(=O)[C@H]1O | 63 | -9 |
| C=C1NC(=O)C1O.CC=O | 72 | +4 |
| C[C@@H]1OCC(=N)[C@H](O)C1=O | 87 | -19 |